Calculated relative energies of isomers, kcal/mol (gas phase, no zero-point energy; best shapes found; ±0.5 kcal/mol)

O=C(O)C/C=N/O < OC1(O)CC=NO1 < O=NCCC(=O)O < O=C1CCN(O)O1 < O=[NH+]C/C=C(/[O-])O < OC1=CCN(O)O1
0, 6, 14, 30, 46, 56

---

COC1=C(C)OC(=S)C1Cl < C=C1OC(S)=CC1(Cl)OC ≈ CO/C(C(C)=O)=C(\Cl)C=S < COC(C(C)=O)C(Cl)=C=S
0, 8, 8, 17